Isomers by computed energy, kJ/mol (electronic energies, gas phase; best shapes found; ±3 kJ/mol)

isomer,energy
CC/N=C/C(NO)SC,0
CCN/C=C(/NO)SC,8
CCN[C@@H]1ON[C@H]1SC,39

---

isomer,energy
CNC/C(N)=C/CN(C)C,0
C/N=C/C(N)CCN(C)C,3
CN/C(=C\N)CCN(C)C,12
CN[C@@H]1[C@H](N)[C@H]1CN(C)C,64

---

isomer,energy
CC(NO)C(=O)F,0
C[C@@H]1NO[C@@]1(O)F,69
C[C@@H]1N(O)[C@@]1(O)F,125

---

isomer,energy
CC[C@@H]1CCSB[C@@H]1C,0
CCC1CC[S+]2[BH2-]C12C,79
C=C1[BH2-][SH+]CCC1CC,157
C=CC(CC)C1(C)[BH2-][SH+]1,177